Isomers, calculated energies in kJ/mol (electronic energies, gas phase; best shapes found; machine-learned potential, ±4 kJ/mol)

CS(=O)C(Br)CC[SiH3] < C[S+](O)[C-](Br)CC[SiH3] < [CH2-][S+](O)C(Br)CC[SiH3]
0, 113, 127

CC(C=O)CC(=O)OS(C)(=O)=O < CS(=O)(=O)O[C@H]1C[C@@H](C=O)CO1 < C=C(C=O)CC(O)OS(C)(=O)=O < C=S(=O)(O)OC1CC(C=O)CO1
0, 54, 65, 247